Easiest reactions found, calculated (gas phase, electronic energies; reactants and products apart; closed-shell steps only; ±1.8 kJ/mol)

reaction, reaction energy, barrier (kJ/mol)
C=C=CC1(C)CCB1O >> C=C=CC(=C)CCBO  -2  181
C=C=CC1(C)CCB1O >> C=C=CC(C)(B=O)CC  -70  220
C=C=CC1(C)CCB1O >> C=C/C=C(\C)CCB=O  -145  235
C=C=CC1(C)CCB1O >> C=C1CC[C@]2(C)B(O)[C@H]12  -56  258
C=C=CC1(C)CCB1O >> C=C=C/C(C)=C/CBO  -9  280
C#CC=C.C=C/C=C/OC >> C#C[C@H]1CCC=C[C@@H]1OC  -159  85
C#CC=C.C=C/C=C/OC >> C=CC1=CC(OC)C=CC1  -233  105
C#CC=C.C=C/C=C/OC >> C=C=C=CC(C)/C=C/OC  -61  163
ClC1=CNCN1 >> ClC1=C[NH2+]C[N-]1  117  244
ClC1=CNCN1 >> ClC1=C[N-]C[NH2+]1  125  258
ClC1=CNCN1 >> ClC1=NCN=C1.[H][H]  48  283
ClC1=CNCN1 >> C=NC(Cl)C=N  10  298